[R]C=CO with methyl vinyl ether (addition): calculated barriers against R (gas phase, electronic energies; relative to separate molecules; lowest routes found; from a machine-learned potential)

R = methylthio: C=COC.CS/C=C/O → CO[C@H](C)[C@H](C=O)SC

barrier, reaction energy (kJ/mol)
- isopropyl  116 ± 2  -126 ± 2
- cyclobutyl  113 ± 2  -121 ± 2
- carboxy  92 ± 2  -102 ± 2
- methylthio  109 ± 3  -132 ± 3
- aminomethyl  121 ± 3  -126 ± 3
- methoxycarbonyl  94 ± 2  -105 ± 2
- silyl  114 ± 2  -113 ± 2
- amino  94 ± 2  -137 ± 2
- H  111 ± 1  -127 ± 1
- dihydroxyboryl  106 ± 3  -95 ± 3